Easiest reactions found, calculated (gas phase, no zero-point energy; reactants and products apart; from a machine-learned potential)

Start: CCBC(C)OCCS
1. CC[BH2-]C/C=[O+]/CCS; ΔE 0.99 ± 0.03 eV, barrier 1.46 ± 0.03 eV
2. C=COC(C)BCC.S; ΔE 0.69 ± 0.03 eV, barrier 3.21 ± 0.03 eV
3. C=S.CCBC(C)OC; ΔE 1.27 ± 0.03 eV, barrier 3.49 ± 0.03 eV
4. C/C=B/CC.OCCS; ΔE 1.15 ± 0.03 eV, barrier 3.77 ± 0.03 eV

* * *

Start: CN1C2=COC=C21.N/C(F)=C\F
1. CN1C2=C1[C@H]1O[C@@H]2[C@](N)(F)[C@H]1F; ΔE -1.50 ± 0.04 eV, barrier 0.65 ± 0.04 eV

* * *

Start: CN=C=NOC.COCC(O)Br
1. C/N=C(/NOC)OC(Br)COC; ΔE -0.89 ± 0.04 eV, barrier 1.17 ± 0.04 eV

* * *

Start: C/C(=C\O)C1=CCC1
1. C=CC(=C)/C(C)=C/O; ΔE -0.20 ± 0.01 eV, barrier 1.58 ± 0.01 eV
2. CC(C=O)C1=CCC1; ΔE -0.09 ± 0.02 eV, barrier 2.91 ± 0.01 eV
3. C#C/C(C)=C/O.C=C; ΔE 1.51 ± 0.01 eV, barrier 3.57 ± 0.09 eV
4. C/C(CO)=C1/C=CC1; ΔE 0.34 ± 0.01 eV, barrier 3.59 ± 0.01 eV
5. C/C(CO)=C1\C=CC1; ΔE 0.34 ± 0.01 eV, barrier 3.63 ± 0.01 eV

* * *

Start: CCN(OC)/C(ON)=C(/C)O
1. CC/N=C(/ON)C(C)=O.CO; ΔE -1.46 ± 0.03 eV, barrier 0.95 ± 0.03 eV
2. C=C.CO/N=C(\ON)C(C)O; ΔE 0.58 ± 0.03 eV, barrier 2.33 ± 0.03 eV
3. C.CCN(OC)C(=C=O)ON; ΔE 1.22 ± 0.03 eV, barrier 4.12 ± 0.03 eV

* * *

Start: C=CNC[Si-]=[NH2+].N=N/C(Br)=C\O
1. C=CNC(N/N=C(/Br)CO)[Si-]=[NH2+]; ΔE -0.72 ± 0.04 eV, barrier 1.96 ± 0.10 eV

* * *

Start: CCN(O)C(=O)Cl
1. CCN1OC1=O.Cl; ΔE 1.17 ± 0.02 eV, barrier 2.07 ± 0.02 eV
2. CCN=O.Cl.[C-]#[O+]; ΔE 1.52 ± 0.02 eV, barrier 2.33 ± 0.02 eV
3. C=C.O/N=C(/O)Cl; ΔE 1.56 ± 0.02 eV, barrier 2.58 ± 0.02 eV
4. CCN(Cl)C(=O)O; ΔE -0.81 ± 0.02 eV, barrier 2.65 ± 0.02 eV
5. C=C.O/N=C(\O)Cl; ΔE 1.47 ± 0.02 eV, barrier 2.78 ± 0.02 eV
6. C/C=N/C(=O)Cl.O; ΔE -0.77 ± 0.02 eV, barrier 3.02 ± 0.02 eV
7. Cl.O=C1CCN1O; ΔE 0.93 ± 0.02 eV, barrier 3.03 ± 0.02 eV
8. C/C=N\C(=O)Cl.O; ΔE -0.84 ± 0.02 eV, barrier 3.10 ± 0.02 eV

* * *

Start: C=C(C)[C@]1(Cl)C(O)=C[C@H]1C
1. CC(C)=C(Cl)C(C)C=C=O; ΔE -0.43 ± 0.03 eV, barrier 1.60 ± 0.03 eV
2. C=C(C)/C(Cl)=C(O)\C=C/C; ΔE -0.32 ± 0.03 eV, barrier 1.62 ± 0.03 eV
3. C=C(C)[C@]1(Cl)C(=O)C[C@H]1C; ΔE -0.51 ± 0.03 eV, barrier 2.97 ± 0.03 eV
4. C[C@@H]1C[C@H]2C(=O)[C@]1(Cl)[C@@H]2C; ΔE -0.86 ± 0.03 eV, barrier 3.15 ± 0.03 eV
5. C=C(C)[C@@H](Cl)[C@H](C)C=C=O; ΔE -0.39 ± 0.03 eV, barrier 3.35 ± 0.03 eV